[2+1] cycloaddition: 6 computed examples (gas phase, no zero-point energy; relative to separate molecules; from a machine-learned potential)

reaction energy in kcal/mol
C=C1[CH-][N+]#CC1.C=Nc1ccsn1>>C=C1C=NC2(C1)CN2c1ccsn1  -77.8 ± 2.2
C=[N+]=[N-].COCC=O>>C=NN1OC1COC  26.1 ± 0.6
C=[N+]=[N-].CSc1ccco1>>C=NN1[C@@H]2C=CO[C@@]21SC  14.0 ± 0.7
C=[N+]=[N-].CSc1ccco1>>C=NN1[C@@H]2C=C(SC)O[C@@H]21  12.0 ± 0.7
C=[N+]=[N-].Fc1ccco1>>C=NN1[C@@H]2C=C(F)O[C@@H]21  9.2 ± 0.6
COCc1ccco1.[N-]=[N+]=N>>COCC1=C[C@@H]2[C@H](O1)N2N=N  28.5 ± 0.8